Lowest calculated barriers found (gas phase, no zero-point energy; relative to the pair in contact; products in contact; from a machine-learned potential)

{
  "reactant": "C=[N+]([O-])[O-].O=C(Cl)CO",
  "reactions_ev": [
    {
      "product": "C=[N+]([O-])OC(=O)CO.[Cl-]",
      "barrier": 0.27,
      "reaction_energy": -0.31,
      "error": 0.03,
      "type": "substitution at carbon"
    },
    {
      "product": "O=[C-]CO.O=[N+]=O.[CH2-]Cl",
      "barrier": 3.79,
      "reaction_energy": 2.92,
      "error": 0.09
    }
  ]
}
{
  "reactant": "COC(=O)CN=C=S.[BH4-]",
  "reactions_ev": [
    {
      "product": "B.COC(=O)C/N=C/[S-]",
      "barrier": 0.43,
      "reaction_energy": 0.2,
      "error": 0.03,
      "type": "hydrogen transfer between molecules"
    },
    {
      "product": "B.COC(C)=O.N#C[S-]",
      "barrier": 1.04,
      "reaction_energy": -0.74,
      "error": 0.03
    }
  ]
}